Isomers, calculated energies in kcal/mol (gas phase, no zero-point energy; best shapes found; from a machine-learned potential, ±0.8 kcal/mol)

CC1=CSN=C([C@H]2C[C@H]2C)C1 < C=CC/C=C1/CC(C)=CSN1 < C=CC/C=C1\CC(C)=CSN1 < CC1=CSN/C(=C2/CC2C)C1 < C=C1[CH-][S+]=N[C@H]([C@H]2C[C@H]2C)C1
0, 10, 11, 23, 27